Calculated reaction energies (gas phase, no zero-point energy)

product, reaction energy (kJ/mol)

From S=C1CC=C2OCN12
C=[N+]1C(=S)CC=C1[O-]	-44 ± 9
C1=C2OCN2[C@H]2S[C@@H]12	+40 ± 2